Calculated reaction path (electronic energies, gas phase; ±0.6 kcal/mol)

S=C=C1COCN(C(=S)S)S1 → S=C1COC/N=C(/S)SC1=S ([3,3] sigmatropic shift)

16
reactant, positions in Å
S 0.498 -2.313 3.216
C 0.773 -1.395 1.996
C 1.042 -0.596 0.989
C 1.613 -0.995 -0.346
O 0.689 -0.730 -1.393
C 0.343 0.628 -1.501
N -0.406 1.088 -0.336
C -1.777 0.962 -0.280
S -2.729 0.748 -1.598
S -2.422 1.103 1.354
S 0.547 1.096 1.081
H 2.536 -0.434 -0.522
H 1.817 -2.061 -0.380
H -0.285 0.724 -2.378
H 1.237 1.251 -1.570
H -3.682 1.035 0.908

16
transition state, 33.3 kcal/mol above the reactant
S 1.726 -1.517 -2.723
C 1.145 -0.873 -1.413
C 1.396 -0.453 -0.099
C 0.884 -1.308 1.039
O -0.510 -1.120 1.210
C -0.888 0.215 1.452
N -0.674 1.226 0.411
C -1.049 1.030 -0.855
S -1.061 -0.453 -1.672
S -1.304 2.540 -1.720
S 1.400 1.187 0.160
H 1.427 -1.020 1.944
H 1.016 -2.370 0.847
H -1.960 0.181 1.640
H -0.363 0.598 2.329
H -1.321 1.985 -2.938

16
product, -2.8 kcal/mol relative to the reactant
S 1.559 -1.996 -2.297
C 0.809 -0.828 -1.454
C 1.428 -0.259 -0.228
C 0.996 -0.985 1.024
O -0.402 -1.196 1.023
C -1.125 -0.056 1.420
N -1.241 1.052 0.507
C -1.148 1.063 -0.747
S -0.761 -0.264 -1.924
S -1.561 2.576 -1.555
S 2.470 0.972 -0.280
H 1.322 -0.429 1.905
H 1.461 -1.972 1.016
H -2.137 -0.398 1.631
H -0.689 0.349 2.335
H -1.113 2.219 -2.763

Bond lengths, start to saddle to product (Å; atoms in order): N7–S11 1.71, 2.09, 3.79; C2–S9 5.46, 2.26, 1.73


CSC#CC(N)CO → C=O.CSC=C=CN (loss of formaldehyde)

17
reactant, positions in Å
C -1.860 -2.388 1.607
S -0.159 -2.105 2.150
C 0.324 -0.955 1.015
C 0.750 -0.130 0.234
C 1.206 0.912 -0.701
N 1.803 2.080 -0.059
C 0.024 1.383 -1.548
O -0.608 0.327 -2.236
H -2.276 -3.122 2.293
H -1.871 -2.786 0.597
H -2.432 -1.467 1.664
H 1.948 0.481 -1.375
H 1.183 2.419 0.665
H 2.665 1.819 0.401
H -0.680 1.917 -0.898
H 0.393 2.079 -2.296
H -0.872 -0.327 -1.584

17
transition state, 44.8 kcal/mol above the reactant
C -2.065 -2.512 0.916
S -0.418 -2.193 1.578
C -0.004 -0.808 0.662
C 0.932 0.050 0.563
C 1.558 0.992 -0.213
N 1.768 2.345 0.161
C -0.055 1.156 -1.441
O -0.895 0.183 -1.454
H -2.443 -3.383 1.446
H -2.012 -2.727 -0.147
H -2.720 -1.664 1.097
H 2.314 0.631 -0.902
H 1.286 2.580 1.016
H 2.747 2.563 0.260
H -0.340 2.091 -0.955
H 0.606 1.257 -2.301
H -0.717 -0.422 -0.360

17
product, 14.6 kcal/mol relative to the reactant
C -1.983 -2.575 1.263
S -0.308 -2.003 1.599
C -0.153 -0.826 0.299
C 0.869 -0.021 0.159
C 1.886 0.786 -0.038
N 1.945 2.132 0.365
C -0.425 1.591 -2.003
O -1.344 0.854 -2.263
H -2.193 -3.362 1.985
H -2.053 -2.986 0.260
H -2.703 -1.772 1.394
H 2.737 0.454 -0.620
H 1.320 2.343 1.127
H 2.880 2.438 0.580
H -0.452 2.279 -1.146
H 0.488 1.618 -2.617
H -0.972 -0.811 -0.416

Changing bonds at start, saddle and product (Å; atoms numbered as listed): C5–C7 1.53, 2.03, 3.14; O8–H17 0.96, 1.26, 2.51; C3–H17 2.93, 1.30, 1.09


C#CCCF → C#CC=C.F (loss of hydrogen fluoride)

10
reactant, positions in Å
C -0.019 -0.946 -2.122
C -0.286 -0.356 -1.107
C -0.600 0.340 0.139
C 0.490 0.190 1.181
F 1.638 0.832 0.755
H 0.218 -1.456 -3.022
H -1.527 -0.061 0.556
H -0.761 1.399 -0.056
H 0.737 -0.857 1.344
H 0.184 0.649 2.119

10
transition state, 61.5 kcal/mol above the reactant
C -0.324 -1.183 -2.105
C -0.436 -0.587 -1.063
C -0.573 0.135 0.170
C 0.403 0.015 1.179
F 1.167 1.671 0.807
H -0.225 -1.706 -3.023
H -1.574 0.406 0.475
H 0.159 1.255 0.146
H 1.306 -0.548 1.005
H 0.169 0.276 2.199

10
product, 7.1 kcal/mol relative to the reactant
C -0.359 -1.200 -2.108
C -0.480 -0.748 -0.995
C -0.655 -0.195 0.307
C 0.246 -0.317 1.292
F 1.132 2.519 0.188
H -0.247 -1.597 -3.086
H -1.578 0.343 0.483
H 0.784 1.670 0.301
H 1.169 -0.858 1.144
H 0.058 0.116 2.263

Bond lengths, start to saddle to product (Å; atoms in order): C3–H8 1.09, 1.34, 2.36; C4–F5 1.38, 1.86, 3.17; F5–H8 2.60, 1.27, 0.92